Easiest reactions found, calculated (electronic energies, gas phase; products apart; closed-shell steps only)

From ClC[C@H]1N[C@H]2C[C@@H]12
→ C=C1N[C@H]2C[C@@H]12.Cl: ΔE = 14 ± 1 kcal/mol, activation energy 66 ± 1 kcal/mol  (loss of hydrogen chloride)
→ N[C@H]1C[C@H]1/C=C\Cl: ΔE = -14 ± 1 kcal/mol, activation energy 70 ± 1 kcal/mol
→ C[C@@H]1C=N[C@@H]1CCl: ΔE = -14 ± 1 kcal/mol, activation energy 76 ± 1 kcal/mol

* * *

From CC1=C(CS)C(N)C1
→ C=C(C)/C(=C/N)CS: ΔE = -12 ± 1 kcal/mol, activation energy 26 ± 1 kcal/mol  (ring opening)
→ C=C(C)/C(=C\N)CS: ΔE = -9 ± 1 kcal/mol, activation energy 42 ± 1 kcal/mol  (ring opening)
→ C[C@H]1C[C@H](N)[C@@]12CS2: ΔE = -4 ± 1 kcal/mol, activation energy 53 ± 1 kcal/mol
→ C=C1CC(N)C1=C.S: ΔE = 22 ± 1 kcal/mol, activation energy 56 ± 1 kcal/mol  (loss of hydrogen sulfide)
→ C/C(=C\CS)CC=N: ΔE = -7 ± 1 kcal/mol, activation energy 70 ± 1 kcal/mol
→ C[C@H]1C[C@@H]2N[C@]12CS: ΔE = 10 ± 1 kcal/mol, activation energy 83 ± 1 kcal/mol
→ CC(C)=C(C=N)CS: ΔE = -12 ± 1 kcal/mol, activation energy 90 ± 1 kcal/mol

* * *

From C/C(F)=C\CB(S)N(C)S
→ C[C@H](F)[C@@H]1CB(S)N(C)S1: ΔE = -18 ± 1 kcal/mol, activation energy 47 ± 2 kcal/mol
→ CN(S)B1CCC(C)(F)S1: ΔE = -21 ± 1 kcal/mol, activation energy 51 ± 1 kcal/mol
→ CN1SC(C)(F)CCB1S: ΔE = -20 ± 1 kcal/mol, activation energy 60 ± 1 kcal/mol
→ CC#CCB(S)N(C)S.F: ΔE = 24 ± 1 kcal/mol, activation energy 71 ± 1 kcal/mol  (loss of hydrogen fluoride)
→ C=C=CCB(S)N(C)S.F: ΔE = 30 ± 1 kcal/mol, activation energy 74 ± 1 kcal/mol  (loss of hydrogen fluoride)